Lowest calculated barriers found (gas phase, electronic energies; from a machine-learned potential, ±0.6 kcal/mol)

**O=C(F)C[B-](O)(O)OO**

| product | barrier (kcal/mol) | reaction energy (kcal/mol) | kind |
|---|---|---|---|
| O=C(F)CO[B-](O)(O)O | 22.3 | -71.1 |  |